Loss of hydrogen chloride: 10 computed examples (gas phase, electronic energies; products apart; closed-shell steps only)

(barrier, reaction energy; kcal/mol)
N[Si@]1(Cl)CC[C@@H]1Br | Cl.N=[Si]1CCC1Br | 73.0 ± 0.6 | 79.3 ± 0.5
S[SiH2]C1=C(COCl)CCC1 | Cl.S[SiH]1OCC2=C1CCC2 | 36.0 ± 0.7 | -71.8 ± 0.7
C#CNCCl | C#CN=C.Cl | 36.7 ± 0.4 | 17.0 ± 0.4
CCC#CC(C)(Cl)CC | C=C(C#CCC)CC.Cl | 48.1 ± 0.6 | 16.6 ± 0.6
CCC(C)(Cl)N=C=S | C/C=C(\C)N=C=S.Cl | 45.6 ± 0.6 | 15.3 ± 0.6
CC(C)[C@H]1CC[C@]1(C)Cl | C=C1CCC1C(C)C.Cl | 54.0 ± 0.6 | 24.9 ± 0.6
C[C@H]1N[C@@H]1Cl | CC1C=N1.Cl | 49.2 ± 0.3 | 25.8 ± 0.4
CCC#CC(C)(Cl)CC | C/C=C(\C)C#CCC.Cl | 49.3 ± 0.6 | 15.6 ± 0.6
C=CC(F)(Cl)CBr | C=C/C(F)=C/Br.Cl | 55.0 ± 0.5 | 15.9 ± 0.5
CCONC1(Cl)CC1=O | CCO/N=C1\CC1=O.Cl | 45.1 ± 0.6 | 15.6 ± 0.7